Computed reactions, easiest found (gas phase, no zero-point energy; products apart)

C=CC(C)(F)NCC

| product | barrier (kcal/mol) | reaction energy (kcal/mol) |
|---|---|---|
| C=C/C(C)=N\CC.F | 39.0 ± 0.6 | 12.8 ± 0.6 |
| C=C/C(C)=N/CC.F | 39.0 ± 0.6 | 12.2 ± 0.6 |
| C=CC(=C)NCC.F | 39.5 ± 0.6 | 14.3 ± 0.6 |
| CCN1[C@@H](C)[C@@]1(C)F | 73.1 ± 0.6 | 11.5 ± 0.6 |
| C=CC(=C)F.CCN | 75.3 ± 0.6 | 24.9 ± 0.6 |
| C[C@@H]1CCN[C@@]1(C)F | 94.5 ± 0.7 | -19.3 ± 0.6 |
| C[C@@H]1CC[C@@](C)(F)N1 | 106.3 ± 0.6 | -21.6 ± 0.6 |

C/N=C(/[SiH3])C(C)O

| product | barrier (kcal/mol) | reaction energy (kcal/mol) |
|---|---|---|
| C/N=C1/[SiH2]OC1C.[H][H] | 50.3 ± 0.5 | 5.1 ± 0.5 |
| CNC(=[SiH2])C(C)O | 51.9 ± 0.5 | 12.8 ± 0.5 |
| C=N/C([SiH3])=C\C.O | 68.8 ± 0.5 | 8.5 ± 0.5 |
| C=C/C([SiH3])=N\C.O | 73.2 ± 0.5 | 12.6 ± 0.5 |
| C[C@@H](O)[C@H]1[SiH2]N1C | 77.1 ± 2.1 | 0.4 ± 0.5 |
| C.C=N/C([SiH3])=C\O | 83.2 ± 0.5 | 8.1 ± 0.5 |